Isomers by computed energy, kcal/mol (gas phase, electronic energies; best shapes found; ±0.7 kcal/mol)

O=C1C(Cl)=C=N[C@@H]2O[C@H]12 < O=C=CO/C=N\C#CCl < O=C1[C@H]2O[C@H]2N1C#CCl
0.0, 7.8, 11.9

CC1(C)CCNCC1NN < C=NCC(NN)C(C)(C)C < C=NCCC(C)(C)CNN
0.0, 16.5, 17.7